Computed reactions, easiest found (gas phase, electronic energies; products apart; closed-shell steps only)

C=C(C)C(C)=C=NO

| product | reaction energy (kcal/mol) | barrier (kcal/mol) |
|---|---|---|
| CC1=C(C)/C(=N\O)C1 | -10.8 ± 0.6 | 34.1 ± 0.6 |
| CC(C)=C(C)C#[N+][O-] | -9.0 ± 0.6 | 54.7 ± 0.6 |
| C=C(C)C(C)C#[N+][O-] | -2.8 ± 0.6 | 65.6 ± 0.6 |

NC1C=C(F)CN1

| product | reaction energy (kcal/mol) | barrier (kcal/mol) |
|---|---|---|
| N=C/C=C(/F)CN | 5.8 ± 0.5 | 54.8 ± 0.5 |
| FC1=CC=NC1.N | 6.2 ± 0.5 | 55.1 ± 0.5 |
| C=C(F)C/N=C\N | 1.7 ± 0.5 | 68.8 ± 0.5 |
| N[C@H]1C=C[C@@H](F)N1 | -8.0 ± 0.5 | 70.8 ± 0.5 |
| C=NC(N)/C=C/F | 15.0 ± 0.5 | 85.1 ± 0.5 |

CC1(C)CC1C#N

| product | reaction energy (kcal/mol) | barrier (kcal/mol) |
|---|---|---|
| C=C(C)CC=C=N | 23.3 ± 0.5 | 55.3 ± 0.5 |
| CC1(C)C=C=NC1 | 66.8 ± 2.1 | 85.4 ± 2.1 |
| C=C(C)C(C)C#N | -3.6 ± 0.5 | 98.0 ± 0.5 |
| C[C@]12CC(=N)[C@H]1C2 | 24.1 ± 0.5 | 104.8 ± 0.6 |
| CC1(C)CC1=C=N | 36.9 ± 0.5 | 105.2 ± 0.5 |

CN1OCCOC1(C)S

| product | reaction energy (kcal/mol) | barrier (kcal/mol) |
|---|---|---|
| C[NH+]1OCCOC1(C)[S-] | 21.1 ± 0.6 | 30.2 ± 0.6 |
| CNOCCOC(C)=S | 4.2 ± 0.6 | 40.8 ± 0.6 |
| CC(=S)N(C)OCCO | -0.5 ± 0.7 | 42.2 ± 0.6 |
| CN(S)C1(C)OCCO1 | -25.1 ± 0.6 | 57.2 ± 0.7 |
| C=NC(C)(S)OCCO | -20.7 ± 0.7 | 66.4 ± 0.6 |
| C=C(S)OCCONC | 21.7 ± 0.7 | 70.9 ± 0.6 |

C[C@H]1O[C@@]1(F)NSN

| product | reaction energy (kcal/mol) | barrier (kcal/mol) |
|---|---|---|
| CC(O)C(=N)F.N=S | 20.1 ± 2.1 | 37.2 ± 0.6 |
| CC(F)C(=O)NSN | -30.5 ± 0.6 | 51.6 ± 0.6 |
| C[C@H]1O[C@@]1(F)N=S.N | 34.3 ± 2.1 | 53.2 ± 0.6 |
| C[C@H]1O[C@]1(N)F.N=S | 36.2 ± 2.1 | 56.8 ± 0.6 |
| CC1O/C1=N/SN.F | 21.2 ± 0.6 | 57.8 ± 0.6 |

NC(C=O)/N=N/CS

| product | reaction energy (kcal/mol) | barrier (kcal/mol) |
|---|---|---|
| NC(C=O)NN1CS1 | 16.7 ± 0.6 | 36.2 ± 0.6 |
| N/C(C=O)=N/NCS | -10.1 ± 0.6 | 48.8 ± 0.6 |
| N[C@H]1[C@@H](O)N1/N=C/S | 11.6 ± 0.6 | 50.3 ± 0.6 |
| C=N/N=C\N.O=CS | -1.5 ± 0.6 | 55.0 ± 0.6 |
| NC(C=O)N/N=C/S | -4.2 ± 0.6 | 62.4 ± 0.6 |
| NC(=C/O)/N=N/CS | -1.8 ± 0.6 | 66.0 ± 0.6 |

CN=C=COCON

| product | reaction energy (kcal/mol) | barrier (kcal/mol) |
|---|---|---|
| C/N=C1/COCON1 | -32.9 ± 0.6 | 54.3 ± 0.6 |
| C/N=C(\N)C=O.C=O | -60.0 ± 0.6 | 58.0 ± 2.1 |

N[C@]1(O)C(Cl)=N[C@]1(O)F

| product | reaction energy (kcal/mol) | barrier (kcal/mol) |
|---|---|---|
| NC(=O)C(O)(F)/N=C/Cl | -28.2 ± 0.6 | 33.6 ± 0.7 |
| N=C(O)C(O)(F)/N=C/Cl | -11.8 ± 0.6 | 34.9 ± 0.6 |
| N/C(O)=C(Cl)\N=C(/O)F | -12.9 ± 0.6 | 40.0 ± 0.6 |
| N.O=C1C(Cl)=NC1(O)F | 15.6 ± 0.6 | 40.4 ± 0.7 |
| F.NC1(O)C(=O)N=C1Cl | 9.6 ± 0.6 | 46.5 ± 0.7 |